Calculated start, saddle point and product (electronic energies, gas phase; from a machine-learned potential, ±0.6 kcal/mol)

C[C@H](SN)[C@H](O)CBr → C/C=C(\O)CBr.NS

18
reactant, positions in Å
C 0.127 -0.936 1.723
C 0.076 0.219 0.731
S -1.370 1.224 1.162
N -1.097 2.564 0.140
C 0.025 -0.228 -0.728
O -0.931 -1.259 -0.841
C 1.396 -0.690 -1.182
Br 1.346 -1.181 -3.069
H -0.784 -1.528 1.667
H 0.966 -1.596 1.506
H 0.243 -0.556 2.736
H 0.946 0.867 0.858
H -0.971 3.410 0.678
H -1.865 2.689 -0.504
H -0.259 0.639 -1.333
H -0.968 -1.519 -1.766
H 1.723 -1.580 -0.656
H 2.134 0.103 -1.103

18
transition state, 58.5 kcal/mol above the reactant
C 1.314 1.083 1.492
C 0.560 0.927 0.215
S -1.578 -0.242 0.715
N -3.050 -0.586 1.401
C 0.681 -0.225 -0.585
O 1.675 -1.114 -0.190
C 0.544 -0.045 -2.074
Br 0.160 -1.752 -2.948
H 2.338 1.409 1.288
H 0.842 1.821 2.135
H 1.374 0.135 2.020
H 0.082 1.791 -0.223
H -3.105 -1.243 2.159
H -3.892 -0.467 0.866
H -0.483 -0.867 -0.315
H 1.524 -1.945 -0.654
H -0.286 0.612 -2.311
H 1.468 0.304 -2.525

18
product, 17.1 kcal/mol relative to the reactant
C 1.474 1.049 1.625
C 0.964 0.959 0.225
S -2.070 0.014 0.825
N -3.630 -0.576 1.158
C 1.272 -0.015 -0.634
O 2.132 -1.020 -0.287
C 0.788 -0.018 -2.036
Br -0.102 -1.725 -2.462
H 2.138 1.907 1.745
H 0.645 1.178 2.320
H 2.022 0.152 1.898
H 0.313 1.743 -0.138
H -3.609 -1.446 1.668
H -4.194 -0.669 0.328
H -1.556 -0.944 0.030
H 1.932 -1.790 -0.831
H 0.053 0.759 -2.210
H 1.598 0.038 -2.757

Bond lengths, start to saddle to product (Å; atoms in order): C2–S3 1.81, 2.49, 3.23; C5–H15 1.09, 1.36, 3.05; S3–H15 2.79, 1.63, 1.35